Computed activation energies (gas phase, electronic energies; relative to separate molecules; closed-shell steps only; machine-learned potential)

reactant: C[C@]1(O)O[Si@@H]1O
product: CC(=O)[SiH](O)O
barrier: 49 ± 2 kJ/mol

reactant: C[C@]1(O)O[Si@@H]1O
product: CC(=O)[Si](=O)O.[H][H]
barrier: 86 ± 2 kJ/mol

reactant: C[C@]1(O)O[Si@@H]1O
product: C=C(O)[SiH](O)O
barrier: 114 ± 2 kJ/mol

reactant: CC1(F)OC/C1=C/O
product: C=C(C=O)C(C)=O.F
barrier: 169 ± 2 kJ/mol

reactant: CC1(F)OC/C1=C/O
product: C=O.CC(F)=C=CO
barrier: 228 ± 3 kJ/mol

reactant: CCN(N)/C(C)=N\C
product: C=C.CN/C(C)=N/N
barrier: 220 ± 2 kJ/mol

reactant: CCN(N)/C(C)=N\C
product: C=N/C(C)=N/CC.N
barrier: 241 ± 9 kJ/mol

reactant: CCN(N)/C(C)=N\C
product: C=C(NC)N(N)CC
barrier: 250 ± 2 kJ/mol

reactant: CCN(N)/C(C)=N\C
product: C=N/C(C)=N/N.CC
barrier: 252 ± 9 kJ/mol

reactant: CCN(N)/C(C)=N\C
product: C=C=NC.CCNN
barrier: 300 ± 2 kJ/mol

reactant: C1C[SiH2]C[SiH2]C1
product: C=[SiH]CCC[SiH3]
barrier: 294 ± 2 kJ/mol

reactant: C1C[SiH2]C[SiH2]C1
product: C=CC[SiH2]C[SiH3]
barrier: 340 ± 2 kJ/mol

reactant: C1C[SiH2]C[SiH2]C1
product: C1=[SiH]CCC[SiH2]1.[H][H]
barrier: 347 ± 2 kJ/mol

reactant: C1C[SiH2]C[SiH2]C1
product: C1=[SiH]C[SiH2]CC1.[H][H]
barrier: 390 ± 2 kJ/mol

reactant: C1C[SiH2]C[SiH2]C1
product: C1[SiH2]C[Si@H]2C[C@@H]12.[H][H]
barrier: 401 ± 2 kJ/mol

reactant: C1C[SiH2]C[SiH2]C1
product: [SiH3]C[SiH2]C1CC1
barrier: 456 ± 9 kJ/mol

reactant: C1C[SiH2]C[SiH2]C1
product: C[SiH]1CCC[SiH2]1
barrier: 496 ± 9 kJ/mol

reactant: C[C@H]1OC[C@@H]1ON(C)CN
product: CC(OCC=O)N(C)CN
barrier: 238 ± 9 kJ/mol

reactant: C[C@H]1OC[C@@H]1ON(C)CN
product: CC(C=O)OCN(C)CN
barrier: 241 ± 9 kJ/mol

reactant: C[C@H]1OC[C@@H]1ON(C)CN
product: C/C=C/ON(C)CN.C=O
barrier: 290 ± 9 kJ/mol

reactant: C[C@H]1OC[C@@H]1ON(C)CN
product: C=CON(C)CN.CC=O
barrier: 294 ± 3 kJ/mol

reactant: COC1CCOC(=O)O1
product: CO/C=C/COC(=O)O
barrier: 241 ± 2 kJ/mol

reactant: COC1CCOC(=O)O1
product: CO/C=C\COC(=O)O
barrier: 256 ± 2 kJ/mol

reactant: COC1CCOC(=O)O1
product: COC(=O)CCOC=O
barrier: 298 ± 2 kJ/mol

reactant: COC1CCOC(=O)O1
product: CO.O=C1OC=CCO1
barrier: 316 ± 2 kJ/mol

reactant: COC1CCOC(=O)O1
product: C=CC(OC)OC(=O)O
barrier: 323 ± 2 kJ/mol

reactant: COC1CCOC(=O)O1
product: COC(CC=O)OC=O
barrier: 363 ± 2 kJ/mol

reactant: COC1CCOC(=O)O1
product: O[C@]12CO[C@H](CCO1)O2
barrier: 366 ± 2 kJ/mol

reactant: COC1CCOC(=O)O1
product: COC(=O)OCCC=O
barrier: 381 ± 2 kJ/mol

reactant: COC1CCOC(=O)O1
product: C.O=C1CCOC(=O)O1
barrier: 449 ± 2 kJ/mol

reactant: NC1(O)CSNCN1
product: N.O=C1CSNCN1
barrier: 181 ± 2 kJ/mol

reactant: NC1(O)CSNCN1
product: NCNSCC(N)=O
barrier: 185 ± 2 kJ/mol

reactant: NC1(O)CSNCN1
product: N=C1CSNCN1.O
barrier: 193 ± 2 kJ/mol

reactant: NC1(O)CSNCN1
product: N.OC1=NCNSC1
barrier: 236 ± 2 kJ/mol

reactant: NC1(O)CSNCN1
product: N=C(O)CSNCN
barrier: 242 ± 2 kJ/mol

reactant: NC1(O)CSNCN1
product: CSNCNC(N)=O
barrier: 258 ± 3 kJ/mol

reactant: NC1(O)CSNCN1
product: C=NC(N)(O)CSN
barrier: 272 ± 2 kJ/mol

reactant: NC1(O)CSNCN1
product: NCNS/C=C(/N)O
barrier: 306 ± 2 kJ/mol

reactant: C=CC(C)(F)N=C=S
product: C/C(F)=C\CSC#N
barrier: 116 ± 2 kJ/mol

reactant: C=CC(C)(F)N=C=S
product: C=CC(=C)F.N#CS
barrier: 185 ± 3 kJ/mol

reactant: C=CC(C)(F)N=C=S
product: C=C/C(C)=N/C(F)=S
barrier: 212 ± 2 kJ/mol

reactant: C=CC(C)(F)N=C=S
product: C=CC(=C)N=C=S.F
barrier: 240 ± 2 kJ/mol

reactant: C=CC(C)(F)N=C=S
product: C=C=C(C)F.N#CS
barrier: 243 ± 2 kJ/mol

reactant: C=CC(C)(F)N=C=S
product: C=CC(=C)F.N=C=S
barrier: 249 ± 2 kJ/mol

reactant: C#CN(C)C1CN1
product: C1=NC1.C=C=NC
barrier: 185 ± 2 kJ/mol

reactant: C#CN(C)C1CN1
product: C#CN(C)/C=[NH+]\[CH2-]
barrier: 203 ± 2 kJ/mol

reactant: C#CN(C)C1CN1
product: CN=C=CCC=N
barrier: 233 ± 3 kJ/mol

reactant: C#CN(C)C1CN1
product: CN1[C]C[C@H]2N[C@H]21
barrier: 272 ± 2 kJ/mol

reactant: C#CN(C)C1CN1
product: C#CNC.C1=NC1
barrier: 279 ± 2 kJ/mol

reactant: C#CN(C)C1CN1
product: C1=CN1.C=C=NC
barrier: 312 ± 2 kJ/mol

reactant: NC1=C(C2CO2)OC1
product: N=C1CO/C1=C/CO
barrier: 97 ± 2 kJ/mol

reactant: NC1=C(C2CO2)OC1
product: C=C(N)C(=O)C1CO1
barrier: 113 ± 2 kJ/mol

reactant: NC1=C(C2CO2)OC1
product: C=[O+][CH-]C1=C(N)CO1
barrier: 217 ± 9 kJ/mol

reactant: NC1=C(C2CO2)OC1
product: NC1CO/C1=C/C=O
barrier: 256 ± 9 kJ/mol

reactant: NC1=C(C2CO2)OC1
product: C=O.NC#CC1CO1
barrier: 277 ± 2 kJ/mol

reactant: NC1=C(C2CO2)OC1
product: COC(=C=N)C1CO1
barrier: 406 ± 3 kJ/mol

reactant: C/C=C(\F)S.ClC1C=CN1
product: C[C@H](C(F)=S)[C@@H]1CN[C@@H]1Cl
barrier: 79 ± 3 kJ/mol

reactant: CC1SCNS1.O=C1OCNO1
product: CC1SCN(C(=O)OCNO)S1
barrier: 168 ± 4 kJ/mol